Calculated reactions, lowest barriers found (gas phase, no zero-point energy; relative to separate molecules; products apart, ions in contact; machine-learned potential)

# C=COCN(CC)CO
- CCN(CO)CCC=O: activation energy 32 ± 1 kcal/mol; ΔE -11 ± 1 kcal/mol
- C=COCNCC.C=O: activation energy 46 ± 1 kcal/mol; ΔE 20 ± 1 kcal/mol
- C=C.C=COCNCO: activation energy 81 ± 1 kcal/mol; ΔE 23 ± 1 kcal/mol
- C=NCC.O=CCCO: activation energy 90 ± 1 kcal/mol; ΔE 6 ± 1 kcal/mol
- OCN1CCCCOC1: activation energy 113 ± 1 kcal/mol; ΔE -13 ± 1 kcal/mol
- CC1CCOCN1CO: activation energy 114 ± 1 kcal/mol; ΔE -16 ± 1 kcal/mol

# C/N=C(/CCCl)O/C=C\NC
- C=CNC.C=NC(=O)CCCl: activation energy 53 ± 1 kcal/mol; ΔE 5 ± 1 kcal/mol
- CN=C=CCCl.CNCC=O: activation energy 57 ± 1 kcal/mol; ΔE 27 ± 1 kcal/mol
- C=C/C(=N/C)O/C=C\NC.Cl: activation energy 60 ± 1 kcal/mol; ΔE 19 ± 1 kcal/mol
- C/N=C(/CCCl)N(C)/C=C\O: activation energy 68 ± 1 kcal/mol; ΔE -1 ± 1 kcal/mol

# C/C=C(/OCO)SNC
- C=O.CCC(=O)SNC: activation energy 31 ± 1 kcal/mol; ΔE -5 ± 1 kcal/mol
- C=N.CCC(=S)OCO: activation energy 34 ± 1 kcal/mol; ΔE -2 ± 1 kcal/mol
- CC1OCOC1=S.CN: activation energy 45 ± 1 kcal/mol; ΔE -9 ± 1 kcal/mol
- C/C=C(/O)SNC.C=O: activation energy 48 ± 1 kcal/mol; ΔE 12 ± 1 kcal/mol
- CC#CSNC.OCO: activation energy 81 ± 1 kcal/mol; ΔE 26 ± 1 kcal/mol

# N=C1CP1.NO/C=C/F
- NOCC(F)NC1=PC1: activation energy 32 ± 1 kcal/mol; ΔE -34 ± 1 kcal/mol
- N[C@]1(N[C@@H](F)C=O)CP1: activation energy 32 ± 2 kcal/mol; ΔE -79 ± 1 kcal/mol
- NOC(CF)NC1=CP1: activation energy 46 ± 1 kcal/mol; ΔE -20 ± 1 kcal/mol
- N=C1CP1C(F)CON: activation energy 62 ± 1 kcal/mol; ΔE -29 ± 1 kcal/mol

# C=C1OC1C(=S)N(C)C
- C=C1SC(=[N+](C)C)C1[O-]: activation energy 39 ± 1 kcal/mol; ΔE 15 ± 1 kcal/mol
- C=C(O)C1=C(N(C)C)S1: activation energy 50 ± 1 kcal/mol; ΔE 14 ± 1 kcal/mol
- C=C1O/C1=C(/S)N(C)C: activation energy 54 ± 1 kcal/mol; ΔE 26 ± 1 kcal/mol

# CC1COB1N
- C=CC.NB=O: activation energy 40 ± 1 kcal/mol; ΔE 10 ± 1 kcal/mol
- CC(B=N)CO: activation energy 71 ± 1 kcal/mol; ΔE 36 ± 1 kcal/mol
- CCCOB=N: activation energy 74 ± 1 kcal/mol; ΔE 18 ± 1 kcal/mol
- CC(BN)C=O: activation energy 81 ± 1 kcal/mol; ΔE 19 ± 1 kcal/mol
- CC(=BN)CO: activation energy 90 ± 1 kcal/mol; ΔE 55 ± 1 kcal/mol

# C/N=C(CO)\N=N\C(C)(O)S
- C=N/C(CO)=N\NC(C)(O)S: activation energy 31 ± 1 kcal/mol; ΔE -3 ± 1 kcal/mol
- C/N=C(CO)\N=[NH+]\C(C)(O)[S-]: activation energy 31 ± 1 kcal/mol; ΔE 20 ± 1 kcal/mol
- C/N=C(/CO)NN1SC1(C)O: activation energy 32 ± 2 kcal/mol; ΔE 9 ± 1 kcal/mol
- C/N=C(CO)\N=N\C(C)=S.O: activation energy 45 ± 1 kcal/mol; ΔE 14 ± 1 kcal/mol
- C/N=C(CO)\N=N\C(C)=O.S: activation energy 49 ± 1 kcal/mol; ΔE 11 ± 1 kcal/mol

# CC[C@H]1N(C)[C@@H](Cl)N[C@]1(F)Cl
- CC[C@H]1N(C)C=N[C@]1(F)Cl.Cl: activation energy 8 ± 1 kcal/mol; ΔE 5 ± 1 kcal/mol
- CC[C@@H]1C(F)=N[C@H](Cl)N1C.Cl: activation energy 28 ± 1 kcal/mol; ΔE 11 ± 1 kcal/mol
- CCc1c(F)[nH+]cn1C.Cl.[Cl-]: activation energy 34 ± 1 kcal/mol; ΔE 12 ± 1 kcal/mol
- CC[C@@H]1C(Cl)=N[C@H](Cl)N1C.F: activation energy 48 ± 1 kcal/mol; ΔE 9 ± 1 kcal/mol
- CC[C@H]1N(C)C(Cl)=N[C@]1(F)Cl.[H][H]: activation energy 94 ± 1 kcal/mol; ΔE 23 ± 1 kcal/mol